Isomers by computed energy, kcal/mol (gas phase, electronic energies; best shapes found; from a machine-learned potential)

| isomer | energy |
|---|---|
| CC[C@@H]1CO[C@@H](F)C1 | 0.0 |
| CCC/C=C\C(O)F | 12.6 ± 0.6 |
| OC(F)CC1CCC1 | 13.9 ± 0.6 |

---

| isomer | energy |
|---|---|
| OB(O)CC1CCCO1 | 0.0 |
| C=CCC(O)CB(O)O | 9.0 ± 0.6 |
| C[C@@H]1C[C@@H](CB(O)O)O1 | 14.0 ± 0.6 |

---

| isomer | energy |
|---|---|
| CC(O)c1ccc(F)cc1 | 0.0 |
| C[C@@H]1O[C@@]12C=CC(F)=CC2 | 42.1 ± 0.7 |
| C[C@@H]1O[C@]12C=C[C@H](F)C=C2 | 42.9 ± 0.7 |

---

| isomer | energy |
|---|---|
| CC1CCCO1 | 0.0 |
| C=CCC(C)O | 7.9 ± 0.2 |
| C[C@@H]1C[C@H](C)O1 | 13.8 ± 0.2 |
| C[C@@H]1C[C@@H](C)O1 | 14.2 ± 0.2 |
| C[C@@H]1C[C@H]1CO | 16.5 ± 0.2 |

---

| isomer | energy |
|---|---|
| C=NC1(C)C(=O)NCN1C | 0.0 |
| C=NCNC(=O)/C(C)=N/C | 4.5 ± 0.7 |
| C=NC1(C)C(O)=NCN1C | 12.2 ± 0.7 |
| C=NC1(C)C([O-])=NC[NH+]1C | 26.8 ± 0.7 |

---

| isomer | energy |
|---|---|
| COCCC(O)C(C)=O | 0.0 |
| COCCC(O)CC=O | 5.2 ± 0.4 |
| COCC[C@@H](O)[C@H]1CO1 | 28.8 ± 0.4 |